Calculated reactions, lowest barriers found (gas phase, no zero-point energy; products apart; machine-learned potential, ±0.5 kcal/mol)

{"reactant": "C[C@H]([SiH3])[C@H](O)Cl", "reactions_kcal_mol": [{"product": "CC([SiH3])C=O.Cl", "reaction_energy": 9, "barrier": 26, "type": "loss of hydrogen chloride"}, {"product": "C/C=C/O.[SiH3]Cl", "reaction_energy": -5, "barrier": 31}, {"product": "C/C([SiH3])=C\\O.Cl", "reaction_energy": 15, "barrier": 40, "type": "loss of hydrogen chloride"}, {"product": "C/C=C\\Cl.O[SiH3]", "reaction_energy": -6, "barrier": 44}, {"product": "C[C@@H](Cl)[C@@H](O)[SiH3]", "reaction_energy": 4, "barrier": 57}, {"product": "CCC(Cl)O[SiH3]", "reaction_energy": -23, "barrier": 81}]}


{"reactant": "CC[Si@H]1C[C@]12C[C@]2(N)NS", "reactions_kcal_mol": [{"product": "CC[Si@H]1C[C@@]1(C)/C(N)=N/S", "reaction_energy": -28, "barrier": 39}]}